Computed reactions, easiest found (electronic energies, gas phase; ±3 kJ/mol)

C=C(O)/C(C)=C(\N)CC

| product | barrier (kJ/mol) | reaction energy (kJ/mol) |
|---|---|---|
| CCC(=N)/C(C)=C(\C)O | 108 | -9 |